Calculated reactions, lowest barriers found (gas phase, no zero-point energy; reactants and products apart; closed-shell steps only; machine-learned potential)

reactant: OC1CS1.c1cc[nH]c1
product: O[C@@H]1CS[C@H]2NC=C[C@@H]12
barrier: 162 ± 3 kJ/mol
reaction energy: -87 ± 3 kJ/mol


reactant: N#CC1CS1.c1cc[nH]c1
product: C1=C[C@@H]2N[C@H]1N=C2[C@H]1CS1
barrier: 144 ± 3 kJ/mol
reaction energy: +80 ± 3 kJ/mol

reactant: N#CC1CS1.c1cc[nH]c1
product: N=C([C@@H]1C=CN=C1)[C@@H]1CS1
barrier: 196 ± 3 kJ/mol
reaction energy: +27 ± 3 kJ/mol

reactant: N#CC1CS1.c1cc[nH]c1
product: N#CC(S)Cc1ccc[nH]1
barrier: 211 ± 3 kJ/mol
reaction energy: -107 ± 3 kJ/mol

reactant: N#CC1CS1.c1cc[nH]c1
product: N#C[C@@]1([C@H]2C=CCN2)CS1
barrier: 223 ± 3 kJ/mol
reaction energy: +3 ± 3 kJ/mol

reactant: N#CC1CS1.c1cc[nH]c1
product: N#C[C@@]1([C@@H]2C=CCN2)CS1
barrier: 226 ± 3 kJ/mol
reaction energy: +2 ± 3 kJ/mol

reactant: N#CC1CS1.c1cc[nH]c1
product: N=C(C1CS1)n1cccc1
barrier: 265 ± 3 kJ/mol
reaction energy: -52 ± 3 kJ/mol

reactant: N#CC1CS1.c1cc[nH]c1
product: C1=C[C@@H](/N=C/[C@@H]2CS2)C=N1
barrier: 280 ± 3 kJ/mol
reaction energy: +71 ± 3 kJ/mol

reactant: N#CC1CS1.c1cc[nH]c1
product: C1=C[C@@H](/N=C/[C@H]2CS2)C=N1
barrier: 283 ± 3 kJ/mol
reaction energy: +71 ± 3 kJ/mol


reactant: CCC1CS1.[SiH4]
product: CCC(C)S[SiH3]
barrier: 259 ± 9 kJ/mol
reaction energy: -175 ± 2 kJ/mol

reactant: CCC1CS1.[SiH4]
product: CCC1([SiH3])CS1.[H][H]
barrier: 320 ± 2 kJ/mol
reaction energy: +19 ± 2 kJ/mol


reactant: CP(C)C1CS1.[SiH4]
product: CP(C)CCS[SiH3]
barrier: 215 ± 9 kJ/mol
reaction energy: -168 ± 2 kJ/mol


reactant: O=C(O)CC1CS1.[SiH4]
product: O[C@@H](C[C@H]1CS1)O[SiH3]
barrier: 162 ± 2 kJ/mol
reaction energy: -109 ± 2 kJ/mol

reactant: O=C(O)CC1CS1.[SiH4]
product: O[C@@H](C[C@@H]1CS1)O[SiH3]
barrier: 178 ± 2 kJ/mol
reaction energy: -106 ± 2 kJ/mol


reactant: BrC1CS1.[SiH4]
product: [H][H].[SiH3]C1(Br)CS1
barrier: 303 ± 1 kJ/mol
reaction energy: +12 ± 2 kJ/mol